Isomers, calculated energies in kJ/mol (gas phase, electronic energies; best shapes found)

CC1=CCSNO1  0
C=CC1(C)ONS1  105 ± 2
C=C/C(C)=[S+]/N[O-]  151 ± 9